Computed reactant, transition state and product (gas phase, electronic energies; ±0.02 eV)

CC/C=C(/C)CCCl → C=C/C(C)=C\CC.Cl (loss of hydrogen chloride)

21
reactant, positions in Å
C 1.646 0.714 -1.928
C 0.997 1.296 -0.673
C 1.014 0.324 0.467
C -0.044 -0.209 1.089
C 0.122 -1.186 2.215
C -1.466 0.125 0.705
C -1.946 -0.575 -0.555
Cl -1.987 -2.355 -0.365
H 1.666 1.443 -2.736
H 2.672 0.411 -1.722
H 1.106 -0.168 -2.272
H 1.541 2.198 -0.381
H -0.023 1.610 -0.898
H 2.001 0.014 0.798
H 1.173 -1.377 2.423
H -0.345 -0.805 3.126
H -0.365 -2.132 1.977
H -1.575 1.197 0.528
H -2.138 -0.129 1.526
H -2.958 -0.275 -0.812
H -1.284 -0.378 -1.393

21
transition state, 2.58 eV above the reactant
C 1.738 0.638 -1.989
C 1.025 1.279 -0.801
C 1.063 0.412 0.418
C 0.024 -0.110 1.081
C 0.191 -0.944 2.317
C -1.385 0.123 0.650
C -1.847 -0.256 -0.610
Cl -2.960 -2.402 0.089
H 1.744 1.306 -2.850
H 2.772 0.404 -1.739
H 1.251 -0.293 -2.282
H 1.516 2.228 -0.567
H -0.005 1.524 -1.069
H 2.054 0.197 0.805
H 1.241 -1.035 2.590
H -0.348 -0.503 3.157
H -0.222 -1.941 2.161
H -1.978 0.848 1.198
H -2.027 -0.939 0.803
H -2.806 0.065 -0.983
H -1.232 -0.854 -1.265

21
product, 0.59 eV relative to the reactant
C 1.728 0.341 -1.985
C 1.200 1.228 -0.856
C 1.078 0.476 0.432
C -0.040 0.097 1.069
C 0.020 -0.617 2.392
C -1.403 0.376 0.580
C -1.850 0.191 -0.667
Cl -2.379 -3.209 0.480
H 1.857 0.909 -2.905
H 2.691 -0.093 -1.717
H 1.042 -0.483 -2.183
H 1.896 2.057 -0.709
H 0.241 1.659 -1.137
H 2.021 0.214 0.906
H 1.048 -0.724 2.731
H -0.537 -0.066 3.152
H -0.428 -1.609 2.323
H -2.104 0.728 1.333
H -2.190 -1.958 0.255
H -2.871 0.426 -0.933
H -1.210 -0.202 -1.445

Bond lengths, start to saddle to product (Å; atoms in order): C6-H19 1.09, 1.25, 2.48; C7-Cl8 1.79, 2.52, 3.63; Cl8-H19 2.92, 1.88, 1.29


CS(=O)c1ccc[nH]1 → C[S+](O)[c-]1cccn1 ([1,4] hydrogen shift)

15
reactant, positions in Å
C 0.527 -0.601 -1.344
C -0.483 -0.204 -2.260
C -1.168 0.848 -1.692
N -0.625 1.091 -0.465
C 0.401 0.220 -0.247
S 1.259 0.361 1.287
C 0.406 -0.967 2.148
O 0.748 1.627 1.878
H 1.250 -1.387 -1.470
H -0.677 -0.631 -3.228
H -1.982 1.441 -2.068
H -0.845 1.828 0.186
H 0.613 -1.905 1.638
H 0.794 -0.989 3.164
H -0.658 -0.745 2.145

15
transition state, 1.04 eV above the reactant
C 0.556 -0.626 -1.494
C -0.488 -0.183 -2.329
C -1.161 0.830 -1.644
N -0.611 1.035 -0.424
C 0.419 0.157 -0.355
S 1.207 0.274 1.184
C 0.307 -0.915 2.174
O 0.535 1.625 1.630
H 1.291 -1.388 -1.690
H -0.712 -0.542 -3.319
H -1.995 1.425 -1.977
H -0.217 1.715 0.856
H 0.594 -1.905 1.827
H 0.591 -0.776 3.215
H -0.754 -0.740 2.016

15
product, 0.96 eV relative to the reactant
C 0.792 -0.447 -1.625
C -0.273 -0.243 -2.483
C -1.355 0.194 -1.675
N -1.042 0.263 -0.382
C 0.270 -0.146 -0.342
S 1.142 -0.049 1.071
C -0.059 -0.525 2.303
O 1.286 1.537 1.492
H 1.791 -0.778 -1.855
H -0.288 -0.394 -3.550
H -2.349 0.453 -2.009
H 0.490 1.983 1.163
H -0.185 -1.602 2.227
H 0.330 -0.242 3.276
H -0.990 -0.020 2.061

Changing bonds at start, saddle and product (Å; atoms numbered as listed): N4-H12 1.01, 1.50, 2.77; O8-H12 2.33, 1.08, 0.97


CCC(=N)C(Cl)=C=CO → CCC(=N)C#CC=O.Cl (loss of hydrogen chloride)

17
reactant, positions in Å
C -2.470 1.513 -0.123
C -1.788 0.193 0.187
C -0.310 0.213 -0.076
N 0.258 1.279 -0.479
C 0.467 -1.056 0.145
Cl -0.415 -2.438 0.756
C 1.749 -1.172 -0.092
C 3.027 -1.268 -0.365
O 4.051 -1.022 0.496
H -3.535 1.438 0.085
H -2.334 1.783 -1.167
H -2.051 2.317 0.478
H -2.228 -0.620 -0.394
H -1.942 -0.089 1.232
H 1.259 1.122 -0.609
H 3.383 -1.565 -1.341
H 3.684 -0.790 1.355

17
transition state, 1.38 eV above the reactant
C -2.539 1.382 -0.025
C -1.536 0.268 0.211
C -0.138 0.661 -0.153
N 0.168 1.866 -0.449
C 0.920 -0.352 -0.212
Cl 0.500 -1.746 1.593
C 1.983 -0.702 -0.804
C 2.950 -1.663 -0.545
O 3.135 -2.147 0.624
H -3.535 1.044 0.252
H -2.552 1.687 -1.069
H -2.292 2.259 0.569
H -1.792 -0.629 -0.357
H -1.531 -0.047 1.255
H 1.155 1.945 -0.690
H 3.613 -2.053 -1.308
H 2.297 -1.937 1.197

17
product, 0.15 eV relative to the reactant
C -2.466 1.469 -0.173
C -1.379 0.414 -0.112
C -0.031 0.918 -0.540
N 0.153 2.124 -0.919
C 1.040 -0.050 -0.472
Cl 0.485 -2.234 2.739
C 1.906 -0.890 -0.364
C 2.923 -1.899 -0.217
O 2.973 -2.645 0.741
H -3.418 1.041 0.135
H -2.570 1.863 -1.181
H -2.233 2.306 0.481
H -1.627 -0.443 -0.744
H -1.270 0.008 0.898
H 1.127 2.277 -1.168
H 3.661 -1.970 -1.025
H 1.528 -2.449 2.010

Bond lengths, start to saddle to product (Å; atoms in order): C5-Cl6 1.75, 2.32, 3.92; O9-H17 0.96, 1.04, 1.93; Cl6-H17 4.46, 1.85, 1.29